Computed reactant, transition state and product (electronic energies, gas phase; ±0.6 kcal/mol)

CC#[O+].O=[N+]([O-])/C=C/[SiH3] → CC(=O)O[N+](O)=C=C[SiH3] (addition)

Start (Å)
C -0.9 -2.0 0.2
C -0.3 -1.1 -0.6
N 0.2 0.2 -0.0
O 0.1 0.4 1.2
O 0.8 0.9 -0.8
Si -1.6 -3.6 -0.5
H -1.0 -1.7 1.3
H -0.1 -1.2 -1.6
H -3.0 -3.6 -0.2
H -1.0 -4.7 0.3
H -1.3 -3.6 -1.9
C 0.9 3.4 0.6
C 2.0 2.8 0.0
O 3.0 2.5 -0.4
H 0.5 2.7 1.3
H 0.1 3.6 -0.2
H 1.2 4.3 1.0

Saddle point (Å), 74.3 kcal/mol above the start
C -0.9 -1.9 -0.3
C -0.3 -0.9 -1.0
N 0.1 0.2 -0.3
O -0.3 0.8 0.7
O 1.1 0.8 -1.0
Si -1.5 -3.5 -1.1
H -1.0 -1.8 0.8
H 0.8 -0.1 -1.7
H -2.9 -3.6 -0.9
H -0.8 -4.6 -0.4
H -1.1 -3.5 -2.5
C 1.6 3.1 1.1
C 0.2 3.1 1.6
O -0.8 3.2 2.0
H 1.5 2.8 0.0
H 2.1 2.3 1.6
H 2.0 4.1 1.2

Product (Å), 18.2 kcal/mol from the start
C 0.0 -1.8 0.5
C 0.1 -0.7 -0.1
N 0.2 0.4 -0.8
O -0.7 1.3 -0.7
O 1.3 0.6 -1.6
Si -1.0 -3.2 -0.2
H 0.5 -1.9 1.5
H 0.9 0.8 -2.5
H -2.1 -3.5 0.7
H -0.1 -4.4 -0.3
H -1.5 -2.7 -1.5
C 0.8 2.4 1.0
C -0.5 2.5 0.1
O -1.3 3.4 0.0
H 1.6 2.2 0.4
H 0.6 1.6 1.7
H 0.9 3.3 1.5

Bond lengths, start to saddle to product (Å; atoms in order): C2–H8 1.08, 1.56, 2.87; O4–C13 3.27, 2.53, 1.50; O5–H8 2.39, 1.16, 0.97